Calculated reaction path (gas phase, electronic energies; from a machine-learned potential, ±2 kJ/mol)

ClCNC1=COC1 → C=C(C=O)NCCl (ring opening)

Reactant (Å):
Cl 1.2 0.4 -3.2
C 0.7 0.7 -1.6
N 0.4 -0.5 -0.9
C -0.0 -0.4 0.4
C 0.5 0.0 1.6
O -0.6 -0.1 2.4
C -1.3 -0.5 1.2
H -0.1 1.5 -1.6
H 1.6 1.1 -1.1
H -0.3 -1.0 -1.4
H 1.5 0.4 2.0
H -2.1 0.2 1.0
H -1.7 -1.5 1.3

Transition state (Å), 111 kJ/mol above it:
Cl 1.2 0.6 -3.2
C 0.7 0.8 -1.5
N 0.3 -0.4 -0.9
C -0.1 -0.4 0.4
C 0.6 -0.1 1.6
O -0.4 0.2 2.5
C -1.4 -0.6 1.0
H -0.1 1.6 -1.5
H 1.5 1.2 -0.9
H -0.3 -0.9 -1.5
H 1.6 -0.0 1.9
H -2.3 -0.2 0.5
H -1.6 -1.4 1.7

Product (Å), at -143 kJ/mol:
Cl 1.5 -0.5 -2.1
C 0.6 0.9 -1.4
N -0.6 0.5 -0.7
C -0.4 -0.2 0.5
C 0.4 0.5 1.6
O 0.8 -0.0 2.6
C -0.9 -1.4 0.8
H 0.3 1.5 -2.3
H 1.3 1.4 -0.8
H -1.3 0.0 -1.3
H 0.5 1.6 1.4
H -1.5 -2.0 0.0
H -0.8 -1.9 1.8

Bond lengths, start to saddle to product (Å; atoms in order): O6-C7 1.46, 1.94, 2.85


CNC(C)(F)CCS → C/N=C(\C)CCS.F (loss of hydrogen fluoride)

Reactant (Å):
C 0.9 -0.5 2.3
N 0.7 -0.7 0.8
C -0.6 -0.4 0.3
C -1.0 1.0 0.7
F -1.6 -1.2 0.9
C -0.7 -0.6 -1.2
C 0.0 0.4 -2.0
S 1.8 0.6 -1.7
H 1.0 0.5 2.5
H 1.8 -1.0 2.5
H 0.1 -1.0 2.9
H 0.9 -1.7 0.6
H -1.2 1.1 1.8
H -1.9 1.3 0.3
H -0.2 1.8 0.4
H -0.2 -1.6 -1.4
H -1.7 -0.6 -1.4
H -0.1 0.1 -3.1
H -0.4 1.4 -1.9
H 2.1 1.2 -2.8

Transition state (Å), 158 kJ/mol above it:
C 0.8 -0.5 2.4
N 0.6 -0.8 1.0
C -0.3 -0.1 0.3
C -0.8 1.2 0.7
F -1.4 -2.1 0.8
C -0.6 -0.6 -1.1
C -0.1 0.4 -2.2
S 1.7 0.7 -2.0
H 1.0 0.6 2.5
H 1.7 -1.0 2.7
H -0.0 -0.9 3.0
H 0.5 -1.8 0.7
H -1.3 1.0 1.7
H -1.6 1.5 0.0
H -0.1 1.9 0.9
H -0.1 -1.6 -1.3
H -1.6 -0.7 -1.2
H -0.3 0.0 -3.2
H -0.5 1.4 -2.1
H 1.9 1.5 -3.0

Product (Å), at +1 kJ/mol:
C 0.6 -0.5 2.4
N 0.2 -0.8 1.1
C -0.4 -0.0 0.3
C -0.8 1.4 0.7
F 0.7 -3.3 0.2
C -0.7 -0.5 -1.1
C -0.2 0.5 -2.1
S 1.6 0.6 -1.9
H 0.8 0.6 2.5
H 1.5 -1.0 2.7
H -0.2 -0.7 3.1
H 0.6 -2.4 0.6
H -1.2 1.3 1.7
H -1.6 1.7 0.1
H 0.0 2.0 0.7
H -0.3 -1.5 -1.2
H -1.8 -0.5 -1.2
H -0.4 0.1 -3.1
H -0.6 1.5 -2.0
H 1.8 1.5 -2.9

Bond lengths, start to saddle to product (Å; atoms in order): N2-H12 1.01, 1.02, 1.63; C3-F5 1.43, 2.36, 3.42; F5-H12 2.57, 1.93, 0.96